Isomers by computed energy, kcal/mol (electronic energies, gas phase; best shapes found; machine-learned potential, ±0.7 kcal/mol)

N#C/C=C\C(F)F  0.0
N#CC(F)/C=C/F  12.9
N#CC1[C@H](F)[C@H]1F  21.0
N=C1C=CC1(F)F  22.2
N=C=C=CC(F)F  38.3
F/C=C/C=C=NF  76.0

C#CCC(S)c1ccccc1  0.0
C=C1CC1(S)c1ccccc1  4.1
S[C@H]1C=C=C[C@H]2C=CC=C[C@@H]21  43.1
S[C@H]1CC2=C[C@H]3C=C[C@@H]2C1=C3  51.3

N=CC1PCC(ON)=C1N  0.0
NOC(N)=C=CN/C=C\P  39.1
C#C[C@](N)(ON)[C@H](P)C=N  39.6

CC1C=CC(=O)N(C)N1CO  0.0
C[C@H]1C=C[C@@]2(O)OCN1N2C  13.7
CC1C=C=C(O)N(C)N1CO  52.7